Easiest reactions found, calculated (gas phase, electronic energies; closed-shell steps only)

Reactions of CC1N=CSN1C
1. C=NC(C)[N+](=C)[S-]; barrier 59.6 ± 0.5 kcal/mol   reaction energy +25.9 ± 0.5 kcal/mol
2. C/N=C(C)/N=C\S; barrier 66.6 ± 2.1 kcal/mol   reaction energy +2.0 ± 0.5 kcal/mol
3. CN/C(C)=N\C=S; barrier 74.0 ± 0.5 kcal/mol   reaction energy -10.4 ± 0.5 kcal/mol
4. C[C-]1[NH+]=CSN1C; barrier 77.2 ± 0.5 kcal/mol   reaction energy +45.1 ± 0.5 kcal/mol
5. C=NC(C)NC=S; barrier 77.7 ± 2.1 kcal/mol   reaction energy -2.7 ± 0.5 kcal/mol
6. CN(C)/C=N\C=S; barrier 80.9 ± 0.5 kcal/mol   reaction energy +4.6 ± 0.5 kcal/mol
7. C/N=C(\C)NC=S; barrier 81.2 ± 0.5 kcal/mol   reaction energy -9.3 ± 0.5 kcal/mol